Loss of hydrogen, calculated (gas phase, electronic energies; products apart; closed-shell steps only; machine-learned potential, ±2 kJ/mol)

(barrier, reaction energy; kJ/mol)
BCOCCC>>CC1BCOC1.[H][H]  117  45
C=C(C)N(C)BCO>>C=C(C)N(C)B1CO1.[H][H]  232  57
C=C(C)N(C)P[SiH3]>>C=C1C[SiH2]PN1C.[H][H]  318  39
CC(S)ON>>CC(=S)ON.[H][H]  324  86
C=[N+](C[SiH3])[B-](F)(F)F>>F[B-](F)(F)[N+]1=C[SiH2]C1.[H][H]  343  136
COC(O)C(F)(F)OC>>COC(=O)C(F)(F)OC.[H][H]  362  66